Easiest reactions found, calculated (gas phase, electronic energies; reactants and products apart; closed-shell steps only)

reactant: C#CC(=O)OC.O
product: COC(O)=C=CO
barrier: 155 ± 1 kJ/mol
reaction energy: +27 ± 1 kJ/mol

reactant: C#CC(=O)OC.O
product: C#CC(O)(O)OC
barrier: 184 ± 1 kJ/mol
reaction energy: +19 ± 1 kJ/mol

reactant: C#CC(=O)OC.O
product: COC(=O)/C=C/O
barrier: 197 ± 1 kJ/mol
reaction energy: -156 ± 1 kJ/mol

reactant: C#CC(=O)OC.O
product: C=C(O)C(=O)OC
barrier: 201 ± 1 kJ/mol
reaction energy: -159 ± 1 kJ/mol

reactant: C#CC(=O)OC.O
product: C#CC(=O)O.CO
barrier: 207 ± 1 kJ/mol
reaction energy: +20 ± 1 kJ/mol

reactant: C#CC(=O)OC.O
product: COC(=O)/C=C\O
barrier: 318 ± 1 kJ/mol
reaction energy: -186 ± 1 kJ/mol

---

reactant: C#CC(C)=O.CNC
product: CC([O-])=C=C[NH+](C)C
barrier: 60 ± 2 kJ/mol
reaction energy: +40 ± 2 kJ/mol

reactant: C#CC(C)=O.CNC
product: C#CC(C)(O)N(C)C
barrier: 105 ± 2 kJ/mol
reaction energy: -47 ± 2 kJ/mol

reactant: C#CC(C)=O.CNC
product: C=C=C(C)OCNC
barrier: 221 ± 9 kJ/mol
reaction energy: -51 ± 2 kJ/mol

reactant: C#CC(C)=O.CNC
product: CNCC=C=C(C)O
barrier: 284 ± 2 kJ/mol
reaction energy: -69 ± 2 kJ/mol

reactant: C#CC(C)=O.CNC
product: C=C(C(C)=O)N(C)C
barrier: 311 ± 9 kJ/mol
reaction energy: -166 ± 2 kJ/mol

---

reactant: C=C(/C=N/SC)CCBr
product: Br.C=CC(=C)/C=N/SC
barrier: 246 ± 3 kJ/mol
reaction energy: +96 ± 3 kJ/mol

---

reactant: CSC1CBCN1
product: B1C=CNC1.CS
barrier: 169 ± 2 kJ/mol
reaction energy: +23 ± 2 kJ/mol

reactant: CSC1CBCN1
product: CSC1=[NH+]C[BH2-]C1
barrier: 174 ± 2 kJ/mol
reaction energy: +37 ± 2 kJ/mol

reactant: CSC1CBCN1
product: B1CC=NC1.CS
barrier: 184 ± 2 kJ/mol
reaction energy: +72 ± 2 kJ/mol

reactant: CSC1CBCN1
product: CSC1C=[BH-]C[NH2+]1
barrier: 201 ± 2 kJ/mol
reaction energy: +88 ± 2 kJ/mol

reactant: CSC1CBCN1
product: BCC(N=C)SC
barrier: 235 ± 2 kJ/mol
reaction energy: +102 ± 2 kJ/mol

---

reactant: CC(=O)SC1=C(C)CN=C1
product: CC(=O)SC1=CN=CC1C
barrier: 120 ± 3 kJ/mol
reaction energy: +18 ± 3 kJ/mol

reactant: CC(=O)SC1=C(C)CN=C1
product: CC(=O)Sc1c[nH]cc1C
barrier: 152 ± 3 kJ/mol
reaction energy: -56 ± 3 kJ/mol

reactant: CC(=O)SC1=C(C)CN=C1
product: C=C1CN=CC1=S.CC=O
barrier: 245 ± 3 kJ/mol
reaction energy: +144 ± 3 kJ/mol

reactant: CC(=O)SC1=C(C)CN=C1
product: C=C(O)SC1=C(C)CN=C1
barrier: 297 ± 3 kJ/mol
reaction energy: +81 ± 3 kJ/mol

---

reactant: C#C[SiH3].Oc1ccccc1
product: O=C1C=CC=CC1/C=C/[SiH3]
barrier: 141 ± 3 kJ/mol
reaction energy: -46 ± 3 kJ/mol

reactant: C#C[SiH3].Oc1ccccc1
product: C=C([SiH3])C1C=CC=CC1=O
barrier: 144 ± 3 kJ/mol
reaction energy: -43 ± 3 kJ/mol

reactant: C#C[SiH3].Oc1ccccc1
product: O[C@]12C=C[C@H](C=C1)C=C2[SiH3]
barrier: 152 ± 3 kJ/mol
reaction energy: +7 ± 3 kJ/mol

reactant: C#C[SiH3].Oc1ccccc1
product: OC1=C[C@@H]2C=C[C@H]1C=C2[SiH3]
barrier: 156 ± 3 kJ/mol
reaction energy: +1 ± 3 kJ/mol

reactant: C#C[SiH3].Oc1ccccc1
product: O[C@]12C=C[C@H](C=C1)C([SiH3])=C2
barrier: 157 ± 3 kJ/mol
reaction energy: +12 ± 3 kJ/mol

reactant: C#C[SiH3].Oc1ccccc1
product: C#C[SiH2][C@H]1C=C[C@H](O)C=C1
barrier: 199 ± 3 kJ/mol
reaction energy: +23 ± 3 kJ/mol

reactant: C#C[SiH3].Oc1ccccc1
product: [SiH3]/C=C/Oc1ccccc1
barrier: 220 ± 3 kJ/mol
reaction energy: -100 ± 3 kJ/mol

reactant: C#C[SiH3].Oc1ccccc1
product: C=C([SiH3])Oc1ccccc1
barrier: 220 ± 3 kJ/mol
reaction energy: -85 ± 3 kJ/mol

---

reactant: CS(=O)(=O)C(=O)CCC=O
product: CS(=O)O.O=C1CC=CO1
barrier: 176 ± 3 kJ/mol
reaction energy: +30 ± 3 kJ/mol

reactant: CS(=O)(=O)C(=O)CCC=O
product: CS(=O)(=O)C1=CCC(O)O1
barrier: 189 ± 3 kJ/mol
reaction energy: +23 ± 3 kJ/mol

reactant: CS(=O)(=O)C(=O)CCC=O
product: CS(=O)O.O=C=CCC=O
barrier: 215 ± 3 kJ/mol
reaction energy: +119 ± 3 kJ/mol

reactant: CS(=O)(=O)C(=O)CCC=O
product: C=S(=O)(O)C(=O)CCC=O
barrier: 270 ± 3 kJ/mol
reaction energy: +187 ± 3 kJ/mol

reactant: CS(=O)(=O)C(=O)CCC=O
product: CS(=O)(=O)C(=O)C/C=C/O
barrier: 295 ± 3 kJ/mol
reaction energy: +39 ± 3 kJ/mol

reactant: CS(=O)(=O)C(=O)CCC=O
product: CS(=O)(=O)/C(O)=C\CC=O
barrier: 301 ± 3 kJ/mol
reaction energy: +36 ± 3 kJ/mol

reactant: CS(=O)(=O)C(=O)CCC=O
product: CS1(=O)=C(O)CCC(=O)O1
barrier: 302 ± 3 kJ/mol
reaction energy: +190 ± 3 kJ/mol

reactant: CS(=O)(=O)C(=O)CCC=O
product: CS(=O)(O)=C1CCC(=O)O1
barrier: 342 ± 9 kJ/mol
reaction energy: +144 ± 3 kJ/mol

---

reactant: C[Si](C)(C)C(=O)CCC=O
product: C[Si](C)(C)C1(O)CC=CO1
barrier: 163 ± 3 kJ/mol
reaction energy: +20 ± 3 kJ/mol

reactant: C[Si](C)(C)C(=O)CCC=O
product: C[Si](C)(C)C1=CCC(O)O1
barrier: 176 ± 3 kJ/mol
reaction energy: -7 ± 3 kJ/mol

reactant: C[Si](C)(C)C(=O)CCC=O
product: C[Si](C)(C)CCC=O.[C-]#[O+]
barrier: 233 ± 3 kJ/mol
reaction energy: 0 ± 3 kJ/mol

reactant: C[Si](C)(C)C(=O)CCC=O
product: CC1(O)CC=CO[Si]1(C)C
barrier: 278 ± 3 kJ/mol
reaction energy: -100 ± 3 kJ/mol

reactant: C[Si](C)(C)C(=O)CCC=O
product: C[Si](C)(C)/C(O)=C/CC=O
barrier: 283 ± 3 kJ/mol
reaction energy: +29 ± 3 kJ/mol

reactant: C[Si](C)(C)C(=O)CCC=O
product: C[Si](C)(C)C(=O)C/C=C\O
barrier: 309 ± 3 kJ/mol
reaction energy: +25 ± 3 kJ/mol

reactant: C[Si](C)(C)C(=O)CCC=O
product: C=CC(=O)[Si](C)(C)C.C=O
barrier: 331 ± 3 kJ/mol
reaction energy: +139 ± 3 kJ/mol